[1,3] hydrogen shift, calculated barrier and reaction energy (gas phase, no zero-point energy; closed-shell steps only; machine-learned potential)

barrier, reaction energy in kJ/mol
SC1=NOCC=C1 → S=C1C=CCON1: 125 ± 2, -18 ± 2
CC/C(O)=N\CCCN → CCC(=O)NCCCN: 150 ± 3, -53 ± 3
C#CC(=C=CO)OC → C#C/C(=C\C=O)OC: 158 ± 1, -114 ± 1
CC(Cl)C(N)=C=S → CC(Cl)C(=N)C=S: 251 ± 9, -34 ± 2
CC(C)CC(/C=C\O)C(=O)F → CC(C)CC(CC=O)C(=O)F: 280 ± 3, -34 ± 3
C=CC(CC)CC(=O)CN → C=CC(CC)C/C(O)=C\N: 284 ± 3, 46 ± 3
C/C=C\CC1CN1N → C/C=C\CC1[CH-]N1[NH3+]: 286 ± 2, 282 ± 2
C#CC(N)(C=C)CCCl → C#CC([NH3+])([C-]=C)CCCl: 288 ± 3, 284 ± 3
ClCC1C=COCN1 → Cl[CH-]C1C=COC[NH2+]1: 289 ± 2, 266 ± 2
CC#CC(S)C(=O)Cl → CC#C/C(S)=C(/O)Cl: 291 ± 2, 39 ± 2
CC(=O)N(S)/C(C)=C(\N)Cl → C=C(O)N(S)/C(C)=C(\N)Cl: 297 ± 3, 102 ± 3
NOC(=O)C(O)Cl → NO/C(O)=C(\O)Cl: 330 ± 2, 126 ± 2
CC1=CC(C)CN1N → C=C1[CH-]C(C)C[NH+]1N: 336 ± 2, 234 ± 2
C[C@@H](O)OC(=O)[C@@H](C)O → C/C(O)=C(\O)OC(C)O: 352 ± 2, 118 ± 2
C=C1CC=C1C(C)/N=N/CC → CC/N=N/C(C)C1=CC=C1C: 364 ± 3, 135 ± 3